Calculated relative energies of isomers, kcal/mol (electronic energies, gas phase; best shapes found; machine-learned potential)

isomer,energy
CN(S)C(N)=O,0.0
C=NC(N)(O)S,20.2 ± 0.4
CN(O)C(N)=S,35.2 ± 0.4
CNOC(N)=S,37.7 ± 0.4
C/[N+]([O-])=C(/N)S,50.0 ± 0.4
CN1OC1(N)S,60.0 ± 0.4

---

isomer,energy
Cn1cc[nH]c1=O,0.0
Cn1ccnc1O,9.4 ± 0.5
COc1ncc[nH]1,16.2 ± 0.5
C/N=C/CN=C=O,22.4 ± 0.5
C/N=C/C=N\C=O,39.9 ± 0.5

---

isomer,energy
C#CCC(=O)N=C=O,0.0
N#COc1ccco1,9.9 ± 0.6
C#CCC(=O)OC#N,24.0 ± 0.6
N#COC1C=C=CO1,82.6 ± 0.6

---

isomer,energy
C=C1C(=S)N(O)C=C1C,0.0
CC(/C=N/O)=C1\CC1=S,43.4 ± 0.6
C/C(=C/NO)C1=CC1=S,45.3 ± 0.6

---

isomer,energy
CSc1ccc(C)o1,0.0
C=C1C=CC(SC)O1,15.0 ± 0.6
CC=C=CC(=O)SC,19.5 ± 0.6
C=C=CCC(=O)SC,23.3 ± 0.6
C=C=C/C=C(\O)SC,37.6 ± 0.6

---

isomer,energy
CCN1CCC=C(Br)C1=O,0.0
C=C/C=C(Br)\C(O)=N\CC,30.9 ± 0.7
CC[NH+]1CC=CC(Br)=C1[O-],32.3 ± 0.7
CC/N=C/C/C=C(/Br)C=O,32.5 ± 0.7
CC[N+]1=CCCC(Br)=C1[O-],32.5 ± 0.7
C/C=[N+]1/CCCC(Br)=C1[O-],34.0 ± 0.7

---

isomer,energy
C=C([O-])[SiH3],0.0
CC([O-])=[SiH2],1.4 ± 0.3
C=C(O)[SiH2-],12.6 ± 0.3
O=[C-]C[SiH3],26.2 ± 0.3
[CH-]=C(O)[SiH3],36.4 ± 0.3

---

isomer,energy
CCCOC(=O)CN=[N+]=[N-],0.0
CCCOC(=O)/C=N/N=N,14.9 ± 0.7
CCCOC(=O)/C=N\N=N,17.9 ± 0.7
C=N/N=N\C(=O)OCCC,19.2 ± 0.7

---

isomer,energy
N#CC1(N)C=C(F)CS1,0.0
N#C/C(N)=C\C(F)=C/S,9.5 ± 0.6
N#CC(=N)/C=C(/F)CS,9.8 ± 0.6
N#C/C(N)=C\C(F)C=S,14.0 ± 0.6

---

isomer,energy
Fc1ccc(-c2ccncc2)o1,0.0
O=C(F)C=C=Cc1ccncc1,11.5 ± 0.9
Fc1ccc(C2=C=CN=CC2)o1,73.5 ± 0.8